Isomers by computed energy, kJ/mol (electronic energies, gas phase; best shapes found; from a machine-learned potential, ±2 kJ/mol)

isomer,energy
C=NC(C)CC(=O)F,0
CC1C=C(F)OCN1,50
FC1=CCCNCO1,76
C=C/C=C(/F)OCN,120

isomer,energy
FC(F)(F)[C@H]1C[C@@]12C=CC=[S+]2,0
FC(F)(F)[C@H]1CC2=[S+]C=C[C@@H]21,56
F[C@H]1C[C@@]2(C=CC=[S+]2)C1(F)F,78